Lowest calculated barriers found (electronic energies, gas phase; products apart; closed-shell steps only; ±0.6 kcal/mol)

CC=C=C=C=NC(C)(C)F
- C=C(C)F.CC=C=CC#N: activation energy 41.1 kcal/mol, energy change -4.1 kcal/mol


C=C=C(F)O[SiH](N)N
- C=C(C(=O)F)[SiH](N)N: activation energy 25.5 kcal/mol, energy change -16.7 kcal/mol
- C=C=C=O.N[SiH](N)F: activation energy 35.2 kcal/mol, energy change -5.5 kcal/mol
- C=C(F)[C]O[SiH](N)N: activation energy 68.5 kcal/mol, energy change 28.2 kcal/mol
- N[SiH](N)OCC#CF: activation energy 75.1 kcal/mol, energy change 20.5 kcal/mol


COC(=O)C([SiH3])[SiH2]C
- CO/C(=C/[SiH3])O[SiH2]C: activation energy 31.1 kcal/mol, energy change 1.5 kcal/mol
- CO[SiH2]C.O=C=C[SiH3]: activation energy 42.3 kcal/mol, energy change 12.8 kcal/mol
- COC(=O)/C=[SiH]/C.[SiH4]: activation energy 56.4 kcal/mol, energy change 47.4 kcal/mol
- CO/C(O)=C(\[SiH3])[SiH2]C: activation energy 62.3 kcal/mol, energy change 20.2 kcal/mol


CCOC(C)C[SiH2]C=N
- CC.CC(=O)C[SiH2]C=N: activation energy 87.7 kcal/mol, energy change -2.9 kcal/mol